Computed activation energies (electronic energies, gas phase; relative to separate molecules; ±0.03 eV)

product, barrier (eV)

From C#N.FC(F)(F)OCN=C=S
N=CC(=S)/N=C\OC(F)(F)F	2.01
N=CC(=S)/N=C/OC(F)(F)F	2.02
C=NC(=S)/N=C\OC(F)(F)F	2.22
N#C/C(S)=N\COC(F)(F)F	2.40
F/C=N\C(F)(F)OCN=C=S	3.79

From C#N.NC(=O)CN=C=S
N=CC(=S)/N=C/C(N)=O	1.91
N=COC(=N)CN=C=S	2.12
C=NC(=S)/N=C/C(N)=O	2.18
N=CNC(=O)CN=C=S	2.95
C=NC(=S)/C=N\C(N)=O	3.08

From C#N.C=CCN=C=S
N=CC/C=C\N=C=S	1.48
N=CC/C=C/N=C=S	1.52
C=NC/C=C\N=C=S	1.86
C=C/C=N/C(=S)C=N	1.86
C=NC/C=C/N=C=S	1.87